Computed reactions, easiest found (electronic energies, gas phase; relative to separate molecules; products apart, ions in contact; closed-shell steps only; ±3 kJ/mol)

CC1=C(Cl)C(N)CCB1O

| product | barrier (kJ/mol) | reaction energy (kJ/mol) | kind |
|---|---|---|---|
| CC1=C(Cl)C=CCB1O.N | 306 | 44 | loss of ammonia |
| CC1=CC(=[NH2+])CCB1O.[Cl-] | 322 | 5 | loss of chloride |
| C/C(=C\Cl)B(O)CCC=N | 351 | 86 |  |
| CCB(O)/C(C)=C(/Cl)C=N | 466 | 79 |  |

O/C=C/Cl.S

| product | barrier (kJ/mol) | reaction energy (kJ/mol) | kind |
|---|---|---|---|
| OC(S)CCl | 185 | -95 | addition |
| OCC(S)Cl | 212 | -87 | addition |